Isomers by computed energy, kcal/mol (electronic energies, gas phase; best shapes found; ±0.5 kcal/mol)

C[C@@H]1COC[C@H]1C=O  0.0
C=C1[C@H](C)CO[C@@H]1O  1.8
C[C@@H]1COC[C@@H]1C=O  1.9
C=C1[C@@H](C)CO[C@@H]1O  2.2
C=C(C=O)C(C)CO  4.0
CC1COC/C1=C/O  8.3
C[C@@H]1CO[C@@]1(C)C=O  13.8
C[C@@H]1CO[C@]1(C)C=O  13.8

---

OCS[C@@H](F)C[C@H](O)Cl  0.0
OCS[C@@H](F)[C@H](O)CCl  4.6
OCS[C@@H](F)[C@@H](Cl)CO  5.2

---

NCC(=O)C=S  0.0
CNC1SC1=O  1.2
O=C1CNC1S  7.8
O[C@@]12CN1[C@@H]2S  38.0

---

Cl/C=C1\C[C@H]2C=C[C@H]2O1  0.0
C=CC(C=O)CC#CCl  17.5
O/C=C/C=C\CC#CCl  21.0
O[C@@H]1C=C[C@@H]1CC#CCl  32.4
ClC#CC[C@H]1C[C@H]2O[C@@H]12  42.9

---

CCC(C)(O)OC(C)=N  0.0
CCC(C)(O)O/C=N/C  11.8
CC[C@@](C)(O)O[C@@H]1CN1  33.3
[CH2-]/[NH+]=C/OC(C)(O)CC  61.0

---

CCCC(=O)CN  0.0
NCC1CCCO1  7.2
N/C=C\CCCO  14.1
C=CCC(O)CN  14.4
N/C=C/CCCO  15.0
NC/C=C/CCO  19.1
[NH3+]C[C-]1CCCO1  80.2